Computed reactant, transition state and product (gas phase, no zero-point energy; from a machine-learned potential, ±0.6 kcal/mol)

CC(O)C1(C)C[SiH2]C1 → CC1(C)C[SiH2]CC1O

Reactant (Å):
C -0.222 1.410 -1.481
C -0.578 1.135 -0.030
O 0.012 2.125 0.810
C -0.133 -0.223 0.517
C -0.598 -0.355 1.960
C 1.416 -0.434 0.376
Si 1.081 -1.655 -1.007
C -0.674 -1.390 -0.382
H -0.574 2.404 -1.761
H -0.693 0.698 -2.157
H 0.855 1.380 -1.633
H -1.671 1.170 0.077
H -0.184 2.986 0.438
H -0.310 -1.328 2.359
H -0.155 0.422 2.581
H -1.686 -0.272 2.023
H 1.979 0.480 0.202
H 1.820 -0.911 1.269
H 1.644 -3.017 -0.876
H 1.358 -1.177 -2.379
H -1.473 -1.115 -1.068
H -1.028 -2.217 0.234

Transition state (Å), 78.2 kcal/mol above it:
C 0.150 0.973 -1.513
C -0.581 1.084 -0.181
O -0.190 2.232 0.564
C -0.204 -0.160 0.665
C -0.851 -0.101 2.034
C 1.307 -0.279 0.600
Si 0.832 -1.205 -1.384
C -0.604 -1.382 -0.201
H 0.766 1.839 -1.745
H -0.478 0.728 -2.366
H 1.197 0.283 -0.873
H -1.667 1.080 -0.324
H -0.379 3.007 0.032
H -0.628 -1.005 2.600
H -0.487 0.758 2.593
H -1.937 -0.015 1.943
H 1.873 0.568 0.987
H 1.683 -1.218 1.003
H 1.998 -2.121 -1.299
H 0.495 -1.314 -2.832
H -1.608 -1.344 -0.623
H -0.500 -2.293 0.391

Product (Å), at -18.5 kcal/mol:
C 0.338 0.784 -1.657
C -0.464 0.975 -0.365
O -0.236 2.229 0.265
C -0.134 -0.147 0.638
C -1.074 -0.069 1.835
C 1.313 -0.030 1.115
Si 0.365 -1.089 -1.856
C -0.323 -1.464 -0.145
H 1.348 1.171 -1.514
H -0.111 1.321 -2.492
H 2.026 -0.148 0.298
H -1.533 0.879 -0.602
H -0.391 2.917 -0.383
H -0.876 -0.888 2.527
H -0.944 0.874 2.365
H -2.114 -0.142 1.512
H 1.488 0.938 1.579
H 1.522 -0.812 1.846
H 1.727 -1.612 -2.092
H -0.504 -1.577 -2.948
H -1.388 -1.699 -0.228
H 0.152 -2.299 0.371

Changing bonds at start, saddle and product (Å; atoms numbered as listed): C1–H11 1.09, 1.41, 2.75; C6–Si7 1.88, 2.24, 3.29; C1–Si7 3.36, 2.29, 1.88; C6–H11 2.76, 1.58, 1.09